Calculated relative energies of isomers, kJ/mol (gas phase, no zero-point energy; best shapes found; ±2 kJ/mol)

| isomer | energy |
|---|---|
| CC1=C(N)N(C)CC1 | 0 |
| C=CC(C)/C(N)=N/C | 17 |
| CC1=C([NH-])[NH+](C)CC1 | 138 |

---

| isomer | energy |
|---|---|
| COC1(OC)C=CNC1C | 0 |
| C=C1NC(C)C1(OC)OC | 72 |
| C#CC(OC)(OC)C(C)N | 125 |
| COC1=C[C@@]1(OC)[C@@H](C)N | 193 |

---

| isomer | energy |
|---|---|
| C#CO[Si]1(N)OCCNCO1 | 0 |
| C#CO[Si]1(ON)CNCCO1 | 273 |
| C#CO[Si](O)(CNC=C)ON | 273 |

---

| isomer | energy |
|---|---|
| CC1CCC(O)=N1 | 0 |
| C=CC(O)/N=C/C | 136 |
| C=CNC(O)C=C | 146 |
| C/C=N/[C@@H]1O[C@H]1C | 161 |
| C=CN1[C@@H](C)[C@@H]1O | 198 |